Calculated reactions, lowest barriers found (gas phase, electronic energies; reactants and products apart; closed-shell steps only)

product, barrier, reaction energy (kcal/mol)

C/C(N)=C\C(C)CCl
CC(=N)CC(C)CCl	63 ± 1	-5 ± 1  ([1,3] hydrogen shift)
C.CC(C=C=N)CCl	107 ± 1	27 ± 1  (loss of methane)


CC(S)OCCl.O=c1[nH]cc(O)o1
C[C@H](OCCl)S[C@@]1(O)NC=C(O)O1	26 ± 1	14 ± 1  (addition)


CC(=O)CF.CNSN=S
C=C(CF)OSNSNC	28 ± 1	-3 ± 1  (addition)
CNSNSO/C(C)=C/F	29 ± 1	-3 ± 1  (addition)


C/C=C1/CN1S.CC(F)C(N)=O
C/C=C1/CN1SC(=O)C(C)F.N	40 ± 1	5 ± 1
CC[C@]1(OC(=N)[C@@H](C)F)CN1S	49 ± 1	-11 ± 1  (addition)


C=NCC#CC.[CH2-][S+](C)C
C=NC/C(=[C-]\C)C[S+](C)C	32 ± 1	1 ± 1  (addition)


NCS[C@H]1C[C@@H]1Cl
C=N.S[C@H]1C[C@@H]1Cl	48 ± 1	24 ± 1
CN.S=C1CC1Cl	62 ± 1	36 ± 1  (loss of methylamine)
NCSC/C=C/Cl	66 ± 1	-7 ± 1
Cl.NCSC1C=C1	79 ± 1	44 ± 1  (loss of hydrogen chloride)
Cl.NCSC1=CC1	80 ± 1	38 ± 1  (loss of hydrogen chloride)


O=C=C1CC2CC(=S)N12
C=CCC(=C=O)N=C=S	27 ± 1	-33 ± 1
O=C1C(=S)CC2CC1=N2	42 ± 2	12 ± 1  ([1,3] shift of a group)
O=CC1=NC(C=C=S)C1	63 ± 1	-12 ± 1


C=C(C)C1COCCO1
C=C(C)/C=C/OCCO	85 ± 1	4 ± 1
C=C(C)C(=C)OCCO	86 ± 1	3 ± 1
C=COCC(O)C(=C)C	88 ± 1	8 ± 1
C=COC(CO)C(=C)C	89 ± 1	9 ± 1


COC1=C2SC12.NC(=S)CCl
COC1=CSC1NC(=S)CCl	21 ± 1	-73 ± 1


COC1(F)NCC(Cl)=CS1
CO/C(F)=N/C/C(Cl)=C\S	37 ± 1	9 ± 1
COC1=NCC(Cl)=CS1.F	38 ± 1	4 ± 1  (loss of hydrogen fluoride)
C=C(Cl)C=S.COC(=N)F	39 ± 1	23 ± 1  (retro-[4+2] cycloaddition)
CO/C(F)=N/CC(Cl)C=S	57 ± 1	8 ± 1
CO/C(F)=N\CC(Cl)C=S	58 ± 1	12 ± 1
COC(=N)S/C=C(/Cl)CF	86 ± 1	12 ± 1


CC(O)=C=C(C)C(N)F
CC(O)=C=C(C)C=N.F	41 ± 1	12 ± 1  (loss of hydrogen fluoride)
CC#CC(C)O.N=CF	57 ± 1	23 ± 1
C.CC(=O)C#CC(N)F	82 ± 1	16 ± 1  (loss of methane)
C.C=C(O)C#CC(N)F	94 ± 1	25 ± 1  (loss of methane)
C.CC(=C=C=O)C(N)F	96 ± 1	15 ± 1  (loss of methane)


CCN/C(=N/O)SCC
CC/N=C(/NO)SCC	46 ± 1	5 ± 1  ([1,3] hydrogen shift)
CC/N=C(\[N-]O)[SH+]CC	56 ± 1	50 ± 1  ([1,3] hydrogen shift)
CCN=C=NO.CCS	57 ± 1	33 ± 1
CC.CCNC(=S)N=O	67 ± 2	23 ± 2  (loss of ethane)